Computed reactions and their energies (gas phase, electronic energies; relative to separate molecules; products apart, ions in contact; closed-shell steps only; from a machine-learned potential, ±0.7 kcal/mol)

reaction, reaction energy (kcal/mol)
C=CN(C)C.COC(=O)/C=C/S -> CC=[N+](C)C.COC(=O)/C=C/[S-] | 2.2
C=CN(C)C.COC(=O)/C=C/S -> COC(=O)[C@@H](C=S)[C@@H](C)N(C)C | -16.1
CO[C@@H](C#CC=O)[C@H](C)N -> C=O.CC(N)C=C=CC=O | 4.6
CO[C@@H](C#CC=O)[C@H](C)N -> CC=N.COC=C=CC=O | 14.4
CO[C@@H](C#CC=O)[C@H](C)N -> COC(=C=C=CO)C(C)N | 9.4
O=C1C[C@@H]2CO[C@@]1(S)CS2 -> O[C@@]12C[C@@H]3CO[C@]1(CS3)S2 | 28.2
O=C1C[C@@H]2CO[C@@]1(S)CS2 -> O=C1CC(CO)SCC1=S | 8.1
O=C1C[C@@H]2CO[C@@]1(S)CS2 -> O=C1CC(CO)SC=C1S | -1.7
O=C1C[C@@H]2CO[C@@]1(S)CS2 -> O=C1C=CCOC1(S)CS | 9.8
O=C1C[C@@H]2CO[C@@]1(S)CS2 -> O=C1CC=COC1(S)CS | 10.0
O=C1C[C@@H]2CO[C@@]1(S)CS2 -> CSC1COC(=S)C(=O)C1 | 9.7
C#C/C=C/C(=O)OC.C=P -> COC(=O)C1C=C=CCP1 | -26.7
C#C/C=C/C(=O)OC.C=P -> C#CC1C=C(OC)OPC1 | -24.5
C#C/C=C/C(=O)OC.C=P -> C#CC1C=C(OC)OCP1 | -7.0
C#C/C=C/C(=O)OC.C=P -> C=PC=C=CCC(=O)OC | -29.7
C#CC(C)/C(F)=N/O -> C=C1[C@@H](C)[C@]1(F)N=O | 22.5
C#CC(C)/C(F)=N/O -> C=C1[C@@H](C)[C@@]1(F)N=O | 23.3
C#CC(C)/C(F)=N/O -> C#CC(C)=C=NO.F | 27.9
C=P.COC(=O)/C=C/c1ccco1 -> COC(=O)[C@@H]1C=C2OC=C[C@@H]2CP1 | -25.4
C=P.COC(=O)/C=C/c1ccco1 -> COPCC(=O)/C=C/c1ccco1 | -22.2
C=P.COC(=O)/C=C/c1ccco1 -> C=PC1CC=C(/C=C/C(=O)OC)O1 | -7.0
C=P.COC(=O)/C=C/c1ccco1 -> C=PC(=O)/C=C/c1ccco1.CO | 12.3
C=P.COC(=O)/C=C/c1ccco1 -> CCPOC(=O)/C=C/c1ccco1 | -42.5
CCO[C@@](C)(F)[C@@](N)(O)S -> CCO[C@@](C)(F)[C@@]([NH3+])(O)[S-] | 12.7
CCO[C@@](C)(F)[C@@](N)(O)S -> CCOC(C)(F)C(N)=O.S | -4.3
CCO[C@@](C)(F)[C@@](N)(O)S -> CCOC(C)(F)C(=O)S.N | 4.6
CCO[C@@](C)(F)[C@@](N)(O)S -> CCOC(C)(F)C(=N)S.O | 10.2
CCO[C@@](C)(F)[C@@](N)(O)S -> C=C.C[C@](O)(F)[C@@](N)(O)S | 15.6
CCO[C@@](C)(F)[C@@](N)(O)S -> C=C(F)C(N)(O)S.CCO | 29.0
COC(=O)/C=C/C(N)=O.c1ccncc1 -> COC(=O)[C@@H]1[C@@H](C(N)=O)[C@@H]2C=C[C@H]1N=C2 | -7.7